Computed reactions and their energies (electronic energies, gas phase; relative to the pair in contact; products in contact)

reaction, reaction energy (kJ/mol)
C=C[O-].N#Cc1ccc([N+](=O)[O-])cc1>>N#CC1=CC(CC=O)C(=[N+]([O-])[O-])C=C1  -61 ± 4
C=C[O-].N#Cc1ccc([N+](=O)[O-])cc1>>C=CO.N#CC1=C=CC(=[N+]([O-])[O-])C=C1  +47 ± 4
CC#[O+].CCC#N>>CC=C=NC(C)=[OH+]  +58 ± 2
CC#[O+].CCC#N>>CC1=NC(C)=[O+]C1  -43 ± 2
CC#[O+].CCC#N>>CC1=[O+]C(C)C=N1  -17 ± 2
CC#[O+].CCC#N>>C=C(O)[N+]#CCC  +53 ± 2
C=C[O-].CC#CC#N>>C=C=[C-]C#N.C=CO  +9 ± 2
C=C[O-].CC#CC#N>>C=CO/C(C)=[C-]\C#N  -33 ± 2
C=C[O-].CC#CC#N>>C/C(=[C-]/C#N)CC=O  -77 ± 2
C=C[O-].CC#CC#N>>C=C=[C-]C#N.CC=O  -13 ± 2
C=C[O-].CC#CC#N>>C=CO/C(C#N)=[C-]\C  +57 ± 2
C=C[O-].CC#CC#N>>C=COC.[C-]#CC#N  +85 ± 3
CC#N.O=[N+]=O>>CC#[N+][O-].N#[O+]  +45 ± 2
CC#N.O=[N+]=O>>C=C=N[N+](=O)O  +137 ± 2
CC#N.O=[N+]=O>>O=[NH+][O-].[CH2+]C#N  +268 ± 2
CC#N.O=[N+]=O>>O=[N+]1N=CCO1  +22 ± 2
CC#N.O=[N+]=O>>N#CC[N+](=O)O  +20 ± 2